Calculated reaction path (gas phase, electronic energies; ±0.03 eV)

C#CN(C)C(O)C(=C)N=C → C=N[C@]12C[C@H]1[C]N(C)[C@@H]2O

20
reactant, positions in Å
C -1.3 1.9 -1.1
C -1.0 0.7 -1.0
N -0.7 -0.6 -0.8
C -1.1 -1.4 -1.9
C 0.7 -0.8 -0.3
O 0.7 -2.2 0.2
C 1.0 0.1 0.8
C 2.0 1.0 0.8
N 0.1 -0.1 1.9
C -0.4 0.9 2.5
H -1.6 2.9 -1.2
H -0.9 -2.5 -1.6
H -0.5 -1.2 -2.8
H -2.1 -1.3 -2.1
H 1.4 -0.8 -1.1
H 0.2 -2.2 1.0
H 2.7 1.0 -0.0
H 2.2 1.6 1.7
H -1.1 0.8 3.3
H -0.3 1.9 2.0

20
transition state, 1.20 eV above the reactant
C -0.7 1.7 -0.7
C -1.0 0.6 -1.2
N -0.6 -0.6 -1.2
C -0.6 -1.4 -2.4
C 0.5 -1.0 -0.1
O 0.1 -2.2 0.5
C 0.7 0.1 0.8
C 1.1 1.3 0.3
N 0.1 -0.1 2.1
C -0.2 0.9 2.9
H -1.2 2.6 -0.2
H -0.5 -2.5 -2.0
H 0.3 -1.2 -3.0
H -1.5 -1.3 -2.9
H 1.4 -1.2 -0.7
H -0.2 -2.0 1.4
H 1.7 1.3 -0.6
H 1.2 2.2 0.9
H -0.6 0.7 3.8
H -0.1 1.9 2.6

20
product, -0.18 eV relative to the reactant
C -0.7 1.2 -0.1
C -1.1 0.5 -1.4
N -0.4 -0.6 -1.4
C -0.4 -1.6 -2.4
C 0.4 -0.9 -0.2
O -0.1 -2.1 0.5
C 0.2 0.3 0.7
C 0.7 1.6 0.0
N 0.1 0.1 2.1
C 0.2 1.0 2.9
H -1.5 1.8 0.4
H -0.7 -2.6 -2.0
H 0.5 -1.7 -2.9
H -1.2 -1.2 -3.2
H 1.4 -1.1 -0.5
H -0.3 -1.8 1.4
H 1.3 1.5 -0.8
H 0.9 2.4 0.7
H 0.1 0.8 4.0
H 0.5 2.0 2.6

Changing bonds at start, saddle and product (Å; atoms numbered as listed): C1–C7 3.50, 2.59, 1.53; C1–C8 3.98, 2.02, 1.51